Lowest calculated barriers found (gas phase, electronic energies; relative to the pair in contact; from a machine-learned potential, ±0.8 kcal/mol)

**C=[NH2+].S=C=NCc1ccco1**
→ NCC1C=C[O+]=C1CN=C=S: activation energy 18.4 kcal/mol; ΔE +14.3 kcal/mol
→ C=[NH+]C1CC=C(CN=C=S)O1: activation energy 34.8 kcal/mol; ΔE +6.8 kcal/mol
→ [NH3+]CC(=S)/N=C/c1ccco1: activation energy 54.8 kcal/mol; ΔE -10.8 kcal/mol